[1,6] hydrogen shift, calculated barrier and reaction energy (gas phase, electronic energies; closed-shell steps only)

(barrier, reaction energy; kcal/mol)
C#CO/C(=C\S)OCC → C=C=[O+]/C(=C\[S-])OCC: 28.8 ± 0.6, 26.4 ± 2.1
CC(=S)C(=O)NC(N)=O → C=C([S-])C(=O)/[NH+]=C(/N)O: 46.1 ± 0.6, 45.8 ± 0.6
C=CC=C=NC(C)N=C → C=N/C(C)=N/[C]/C=C\C: 55.5 ± 0.7, 15.6 ± 0.6
C=C(F)C#CNC → C=[NH+][C-]=C=C(C)F: 68.6 ± 0.6, 36.8 ± 0.5